Computed reactions and their energies (gas phase, no zero-point energy; reactants and products apart; closed-shell steps only; ±0.6 kcal/mol)

{"reactant": "C[C@]1(Br)C[C@H](F)C1", "reactions_kcal_mol": [{"product": "Br.C=C1CC(F)C1", "reaction_energy": 24.6, "type": "loss of hydrogen bromide"}, {"product": "Br.CC1=CC(F)C1", "reaction_energy": 24.6, "type": "loss of hydrogen bromide"}, {"product": "CC1(Br)C=CC1.F", "reaction_energy": 18.9, "type": "loss of hydrogen fluoride"}, {"product": "C[C@@]1(Br)C[C@H]1CF", "reaction_energy": 8.3}, {"product": "C=C(Br)CC(C)F", "reaction_energy": -1.9}]}


{"reactant": "CC[SiH2]COPSC[SiH3]", "reactions_kcal_mol": [{"product": "CC[SiH](COP)SC[SiH3]", "reaction_energy": -5.2}, {"product": "CC[SiH](C)OPSC[SiH3]", "reaction_energy": -50.2}, {"product": "CC[SiH2]C=O.[SiH3]CSP", "reaction_energy": 32.9}, {"product": "CC[SiH2]COPS[SiH2]C", "reaction_energy": -28.4}]}


{"reactant": "NC1CN=C1Cl.NCCOOBr", "reactions_kcal_mol": [{"product": "Cl.NC1CN=C1NCCOOBr", "reaction_energy": -9.4}]}


{"reactant": "O=C1C2CC(Cl)[B-]12C#[O+]", "reactions_kcal_mol": [{"product": "[C-]#[O+].[O+]#C[B-]1=CCC1Cl", "reaction_energy": 2.9, "type": "loss of carbon monoxide"}, {"product": "O=C=C1CC(Cl)[BH-]1C#[O+]", "reaction_energy": -12.7}]}


{"reactant": "C=C(C)C(C)(F)CNC", "reactions_kcal_mol": [{"product": "C=NC.CC(C)=C(C)F", "reaction_energy": 18.9}, {"product": "C=C(C)/C(C)=C\\NC.F", "reaction_energy": 9.2, "type": "loss of hydrogen fluoride"}, {"product": "CNC/C(C)=C(/C)CF", "reaction_energy": 5.9, "type": "[1,3] shift of a group"}, {"product": "CC1(C)CNCC1(C)F", "reaction_energy": -18.9}, {"product": "CNCC1(F)CC1(C)C", "reaction_energy": 9.2}, {"product": "C[C@@H]1CCNC[C@@]1(C)F", "reaction_energy": -22.7}]}


{"reactant": "C[C@@]12CC[C@@H]([C@H]1N)[C@@H]2O", "reactions_kcal_mol": [{"product": "C[C@@]1(C=O)CCC[C@H]1N", "reaction_energy": -14.4}, {"product": "C[C@H]1CC[C@H](C=O)[C@H]1N", "reaction_energy": -14.1}, {"product": "C[C@]1(C=N)CCC[C@@H]1O", "reaction_energy": -11.9}, {"product": "C[C@@H]1CC[C@@H](C=N)[C@@H]1O", "reaction_energy": -10.6}]}


{"reactant": "C=NC(C)(N)C(=N)SC", "reactions_kcal_mol": [{"product": "C=N.CSC(=N)C(C)=N", "reaction_energy": 16.8}, {"product": "C=NC(=C)C(=N)SC.N", "reaction_energy": 19.5, "type": "loss of ammonia"}]}


{"reactant": "CS[C@@](S)(C=O)[C@H](C)N", "reactions_kcal_mol": [{"product": "CC(N)C(=S)C=O.CS", "reaction_energy": 19.9, "type": "loss of methanethiol"}, {"product": "C[SH+]C([S-])(C=O)C(C)N", "reaction_energy": 29.8, "type": "[1,3] hydrogen shift"}, {"product": "C=S.CC(N)/C(S)=C/O", "reaction_energy": 30.8}, {"product": "CSC(=S)C(C)N.[C-]#[O+].[H][H]", "reaction_energy": 23.5}, {"product": "CCN.CSC(=S)C=O", "reaction_energy": 20.2}, {"product": "C=O.CSC(=S)C(C)N", "reaction_energy": 18.3, "type": "loss of formaldehyde"}]}


{"reactant": "CN[C@@]1(CN)CNC[C@H]1O", "reactions_kcal_mol": [{"product": "CNC1(CN)C[NH2+]C[C-]1O", "reaction_energy": 64.6, "type": "hydrogen shift"}, {"product": "CN[C@H]1NC[C@@H](O)[C@H]1CN", "reaction_energy": -3.8}]}


{"reactant": "C#CC(C)OC(C)(C)N", "reactions_kcal_mol": [{"product": "C#CC(C)O.CC(C)=N", "reaction_energy": 13.8}, {"product": "C#CC(C)O.C=C(C)N", "reaction_energy": 17.7}, {"product": "CC=C=COC(C)(C)N", "reaction_energy": -0.5, "type": "[1,3] shift of a group"}, {"product": "C#CC(C)OC(=C)C.N", "reaction_energy": 21.8, "type": "loss of ammonia"}, {"product": "C#C.C=COC(C)(C)N", "reaction_energy": 25.1, "type": "loss of acetylene"}]}


{"reactant": "CCC(C)(N)/C(F)=C\\F", "reactions_kcal_mol": [{"product": "C/C(N)=C(/F)CF.C=C", "reaction_energy": 16.6, "type": "loss of ethylene"}, {"product": "CCC(C)=N.F/C=C/F", "reaction_energy": 18.1}, {"product": "CCC(C)(N)C#CF.F", "reaction_energy": 35.9, "type": "loss of hydrogen fluoride"}, {"product": "C[C@@]1(N)CC[C@@H](F)[C@H]1F", "reaction_energy": -21.4}, {"product": "CC(C)(CN)/C(F)=C\\F", "reaction_energy": 1.1}]}